Computed reactions, easiest found (gas phase, no zero-point energy; reactants and products apart; machine-learned potential, ±3 kJ/mol)

{"reactant": "CCO/C(C)=C1\\CS1", "reactions_kj_mol": [{"product": "C=C.CC(=O)C1CS1", "barrier": 195, "reaction_energy": -3, "type": "loss of ethylene"}, {"product": "CCC1(C(C)=O)CS1", "barrier": 276, "reaction_energy": -127, "type": "[1,3] shift of a group"}, {"product": "C=C=C1CS1.CCO", "barrier": 348, "reaction_energy": 145, "type": "loss of ethanol"}]}
{"reactant": "C#[N+][O-].O=C(O)CC(=O)F", "reactions_kj_mol": [{"product": "O=C(F)CC(=O)O/C=N\\O", "barrier": 41, "reaction_energy": -96, "type": "addition"}, {"product": "O=C(F)CC(=O)O/N=C\\O", "barrier": 179, "reaction_energy": -119}, {"product": "O/N=C\\F.O=C=CC(=O)O", "barrier": 203, "reaction_energy": 7}, {"product": "O=C(O)CC(=O)F.[C-]#[N+]O", "barrier": 248, "reaction_energy": 61, "type": "hydrogen shift, carried by another molecule"}, {"product": "O=C(O)C(=O)CO/N=C\\F", "barrier": 362, "reaction_energy": -5}]}
{"reactant": "CN[C@](CCl)(OC)[C@H](C)N", "reactions_kj_mol": [{"product": "CN/C(CCl)=C(\\C)N.CO", "barrier": 218, "reaction_energy": 52, "type": "loss of methanol"}, {"product": "C[NH2+][C@]([CH-]Cl)(OC)[C@H](C)N", "barrier": 248, "reaction_energy": 200, "type": "[1,3] hydrogen shift"}, {"product": "C/N=C(/OC)C(C)N.CCl", "barrier": 332, "reaction_energy": 30, "type": "loss of chloromethane"}]}